Calculated relative energies of isomers, eV (gas phase, electronic energies; best shapes found; ±0.015 eV)

c1cn[nH]c1  0.00
N=C=CC=N  1.11
C1=CN=NC1  1.18
N=CC1C=N1  2.00
[c-]1cc[nH][nH+]1  2.18
[C-]1=CC=N[NH2+]1  3.05